Isomers by computed energy, kcal/mol (gas phase, no zero-point energy; best shapes found; from a machine-learned potential, ±0.6 kcal/mol)

CC(C)C(Cl)C(=O)F  0.0
CC(C)C(F)C(=O)Cl  6.9
C[C@@H]1C[C@](O)(Cl)[C@@H]1F  24.8
CC(C)/C(F)=C(\O)Cl  26.8